Calculated reactions, lowest barriers found (electronic energies, gas phase; products apart, ions in contact; closed-shell steps only; from a machine-learned potential, ±3 kJ/mol)

Reactions of C=c1nc(N)/c(=C(/C)Cl)s1
→ C=c1[nH]c(=N)/c(=C(/C)Cl)s1: Ea = 216 kJ/mol; energy change +28 kJ/mol  ([1,3] hydrogen shift)
→ CC(Cl)=C=C(N)/N=C1/CS1: Ea = 279 kJ/mol; energy change +220 kJ/mol  ([1,5] shift of a group)
→ C=C=NC(=[NH2+])C1=C(C)S1.[Cl-]: Ea = 360 kJ/mol; energy change +317 kJ/mol  (loss of chloride)
→ C=C1NC(N)=C(C(=C)Cl)S1: Ea = 400 kJ/mol; energy change +65 kJ/mol  ([1,5] hydrogen shift)
→ C=C(N=C=N)S/C=C(\C)Cl: Ea = 422 kJ/mol; energy change +126 kJ/mol

* * *

Reactions of NNC(=O)C(Cl)=C=O
→ N/N=C(/O)C(Cl)=C=O: Ea = 216 kJ/mol; energy change +70 kJ/mol  ([1,3] hydrogen shift)
→ N=NC(O)C(Cl)=C=O: Ea = 263 kJ/mol; energy change +111 kJ/mol
→ NN1C(=O)C(Cl)C1=O: Ea = 264 kJ/mol; energy change -42 kJ/mol
→ O=C=C(Cl)C1(O)NN1: Ea = 302 kJ/mol; energy change +138 kJ/mol

* * *

Reactions of O=C=C1[C@H](F)[C@@H](SO)N1Cl
→ O=C(Cl)C1=N[C@H](SO)[C@H]1F: Ea = 71 kJ/mol; energy change -168 kJ/mol  ([1,3] shift of a group)
→ O=C(F)C1=CC(SO)N1Cl: Ea = 214 kJ/mol; energy change -89 kJ/mol  ([1,3] shift of a group)
→ O.O=C=C1C(F)C(=S)N1Cl: Ea = 236 kJ/mol; energy change -4 kJ/mol  (loss of water)